Partners for O=C=NCc1ccncc1: lowest computed barriers found (gas phase, no zero-point energy; relative to separate molecules; ±0.9 kcal/mol)

| partner | products | barrier (kcal/mol) | reaction energy (kcal/mol) |
|---|---|---|---|
| water | O=C(O)NCc1ccncc1 | 35.2 | -24.2 |
| dimethylborane | CB(C)O/C=N/Cc1ccncc1 | 8.6 | -39.7 |
| hydrogen bromide | O=C(Br)NCc1ccncc1 | 16.9 | -17.1 |
| methyl vinyl ether | COCCC(=O)/N=C/c1ccncc1 | 36.0 | -14.3 |
| isoprene | C=C(C)CCC(=O)/N=C/c1ccncc1 | 38.0 | -14.9 |
| silane | [SiH3]O/C=N/Cc1ccncc1 | 38.0 | -31.5 |